Loss of hydrogen chloride, calculated reaction energy and barrier (gas phase, no zero-point energy; products apart; closed-shell steps only; machine-learned potential)

(reaction energy, barrier; kJ/mol)
CC(=O)NC(Cl)CCP(C)C | CC(=O)N/C=C/CP(C)C.Cl | 68 ± 3 | 360 ± 3
FCCC(F)Cl | Cl.F/C=C/CF | 91 ± 2 | 266 ± 2
CCC(Cl)NC(C)=O | CC/C=N/C(C)=O.Cl | 102 ± 2 | 134 ± 2
N#CCCCCl | Cl.N#CC1CC1 | 104 ± 2 | 352 ± 2
NC(Cl)CCOC(F)(F)F | Cl.N/C=C/COC(F)(F)F | 83 ± 3 | 138 ± 3
OB(O)C(Cl)CCCl | Cl.OB1OC1CCCl | 218 ± 2 | 285 ± 2
FC(F)CCCCl | Cl.FC1(F)CCC1 | 80 ± 2 | 387 ± 2
COCCC(Cl)NC(C)=O | COCC/C=N/C(C)=O.Cl | 114 ± 3 | 165 ± 3
N#CCC(Cl)CCCO | Cl.N#CC/C=C/CCO | 82 ± 3 | 262 ± 3
ClCCCOc1ccccc1 | C=CCOc1ccccc1.Cl | 88 ± 3 | 269 ± 3
FCCCCCl | C=CCCF.Cl | 82 ± 2 | 255 ± 2
CC(=O)OCCC([SiH3])Cl | CC(=O)OCCC=[SiH2].Cl | 149 ± 3 | 306 ± 9
C[Si@@H](C#N)[C@@H](Cl)C(N)N | C[SiH](C#N)C=C(N)N.Cl | 14 ± 3 | 251 ± 3
FC(Cl)CCCl | Cl.F/C=C/CCl | 91 ± 2 | 255 ± 2
OB(O)C(Cl)CCCl | C=CC(Cl)B(O)O.Cl | 92 ± 2 | 269 ± 2
CCC(Cl)C=O | CCC=C=O.Cl | 72 ± 2 | 290 ± 9
CC(=O)CCC(Cl)CCO | CC(=O)CC/C=C/CO.Cl | 89 ± 3 | 253 ± 3
O=CCCC(S)Cl | Cl.O=CCCC=S | 63 ± 2 | 178 ± 2
CCC(Cl)C(F)(F)F | C/C=C\C(F)(F)F.Cl | 78 ± 2 | 285 ± 2
NCC(Cl)CCCF | Cl.N/C=C\CCCF | 67 ± 2 | 235 ± 2
ClCCCC1CCC1 | C=CCC1CCC1.Cl | 80 ± 2 | 254 ± 2
CC[C@@H](Cl)[C@H]1CO1 | CC/C=C1\CO1.Cl | 111 ± 2 | 289 ± 2
CCC(N)Cl | C/C=C\N.Cl | 85 ± 1 | 328 ± 2
FCC(Cl)CCOC(F)(F)F | Cl.FC/C=C/COC(F)(F)F | 90 ± 3 | 269 ± 3
C=CC(Cl)CCC(C)C | C=C/C=C/CC(C)C.Cl | 61 ± 3 | 218 ± 3